Lowest calculated barriers found (electronic energies, gas phase; reactants and products apart; from a machine-learned potential)

**C=C1C(O)=COC1N**

| product | barrier (kcal/mol) | reaction energy (kcal/mol) | kind |
|---|---|---|---|
| C=C(C=N)/C(O)=C\O | 36.4 ± 0.6 | 4.5 ± 0.6 |  |
| NC1C/C1=C(\O)C=O | 43.0 ± 0.6 | 19.2 ± 0.6 | [1,5] shift of a group |

**CCO.CO/C=C/O**

| product | barrier (kcal/mol) | reaction energy (kcal/mol) | kind |
|---|---|---|---|
| CCO.COCC=O | 28.0 ± 0.3 | -8.1 ± 0.3 |  |
| CCO/C=C/O.CO | 71.3 ± 0.3 | -0.1 ± 0.3 |  |
| CC[C@@H](O)[C@@H](O)OC | 81.1 ± 0.5 | -37.7 ± 0.3 |  |

**N#CC/C=C/O.O=CO**

| product | barrier (kcal/mol) | reaction energy (kcal/mol) | kind |
|---|---|---|---|
| N#CCCC=O.O=CO | 12.1 ± 0.6 | -9.0 ± 0.6 |  |
| N=C(C/C=C/O)OC=O | 23.0 ± 0.6 | 0.2 ± 0.6 | addition |
| N#CCC(C=O)C(O)O | 24.7 ± 0.6 | -10.2 ± 0.6 | addition |
| N#C/C=C/C(O)OCO | 53.7 ± 0.6 | 5.0 ± 0.6 | addition |
| N#CCC(CO)OC=O | 59.1 ± 0.6 | -12.3 ± 0.6 | addition |
| N#CCC(C=O)OCO | 61.4 ± 0.7 | 2.3 ± 0.6 | addition |

**CBC.N#CC/C=C/O**

| product | barrier (kcal/mol) | reaction energy (kcal/mol) | kind |
|---|---|---|---|
| CB[C@@H](CC#N)[C@@H](C)O | 19.7 ± 0.7 | -22.3 ± 0.6 |  |

**CCO.O/C=C/C1CC1**

| product | barrier (kcal/mol) | reaction energy (kcal/mol) | kind |
|---|---|---|---|
| CCOC(O)CC1CC1 | 50.5 ± 0.4 | -23.7 ± 0.4 | addition |
| CCOC(CO)C1CC1 | 59.2 ± 0.4 | -15.9 ± 0.4 | addition |

**CS(=O)(=O)/C=C/O.P**

| product | barrier (kcal/mol) | reaction energy (kcal/mol) | kind |
|---|---|---|---|
| CS(=O)(O)=CC(O)P | 44.5 ± 0.6 | 24.7 ± 0.6 | addition |
| CS(=O)/C=C/O.O=[PH3] | 75.0 ± 0.6 | 1.4 ± 0.6 | substitution at oxygen |